Isomers, calculated energies in kJ/mol (gas phase, electronic energies; best shapes found)

isomer,energy
C=C(C#CC)C#CN=O,0
C#CC1=C(C)C/1=C\N=O,1 ± 3
C=C=C=C(C)C#CN=O,33 ± 3
C=C=C=C1CC1=C=NO,61 ± 3
CC1=C=C(N=O)CC#C1,174 ± 9

isomer,energy
CC1(Cl)OCSC1(C)C,0
C=C(Cl)C(C)(C)SCO,70 ± 3
C=C(C)C(C)(Cl)OCS,91 ± 3
[CH2-][S+](Cl)C(C)(C)C(C)=O,130 ± 3

isomer,energy
N=CS/C=C1/OCNC1=S,0
N=C1SC=C2OCNC2S1,2 ± 3
N=CSC(=N)C1=CSCO1,49 ± 3
C1=C2OCN[C@]23S[C@@H]3NS1,58 ± 3
N=CSC1=C(C=S)OCN1,59 ± 3
N=C([S-])C1=[NH+]CO/C1=C/S,93 ± 3
N[C@H]1SC2=NCO[C@]21C=S,100 ± 3

isomer,energy
C=C(CCl)C(=O)C=O,0
C=C=CC(=O)OCCl,29 ± 2
C=C=C(C=O)OCCl,125 ± 2
C=C1C(=O)C1OCCl,212 ± 2
C=C=C1OC1OCCl,241 ± 2